Easiest calculated reactions found for COC(=O)/C=C/CCl, by partner (electronic energies, gas phase; relative to separate molecules; machine-learned potential, ±0.8 kcal/mol)

barrier and reaction energy in kcal/mol
dimethylborane → COC(/C=C/CCl)OB(C)C   7.0   -34.6
formonitrile oxide → COC(=O)[C@@H]1C=NO[C@H]1CCl   10.5   -44.8
hydrogen bromide → COC(O)(Br)/C=C/CCl   16.4   7.1
vinyl alcohol → COC(=O)C(CC=O)CCCl   29.6   -31.6
water → CO/C(O)=C/C(O)CCl   34.1   10.1